COCCOC with 6 partners: lowest calculated barriers found (gas phase, no zero-point energy; reactants and products apart; closed-shell steps only)

barrier and reaction energy in kcal/mol
ethanol → CO.COCCCCO   96.8 ± 0.4   -10.6 ± 0.4
trimethylphosphine → C.COCC(OC)P(C)C   105.6 ± 0.7   -2.1 ± 0.7
cyclopentadiene → COCCOCC1CC=CC1   87.0 ± 0.5   -21.2 ± 0.4
2-methoxybutadiene → COCC(C/C=C(\C)OC)OC   52.3 ± 2.1   -24.2 ± 0.5
methylamine → CNCOCCOC.[H][H]   106.5 ± 2.1   12.6 ± 0.6
hydroxyborane → COCC(BO)OC.[H][H]   45.9 ± 0.6   0.5 ± 0.6